Calculated relative energies of isomers, kcal/mol (gas phase, no zero-point energy; best shapes found; machine-learned potential)

C=N/C(F)=N\C=C=O < C/N=C(/F)N=C=C=O < C=N/C(F)=[NH+]/C#C[O-]
0, 27 ± 1, 31 ± 1

CC1=CC(=S)C(C)=C1 < C=C1C=C(C)C(S)=C1 < C=C1C=C(C)C=C1S < CC1=C=C(S)C(C)=C1
0, 2 ± 2, 4 ± 2, 68 ± 2